Easiest calculated reactions found for CCl, by partner (gas phase, electronic energies; relative to separate molecules; products apart, ions in contact; closed-shell steps only; machine-learned potential)

| partner | products | barrier (kcal/mol) | reaction energy (kcal/mol) |
|---|---|---|---|
| hydrazine | C[NH2+]N.[Cl-] | 54 ± 1 | -12 ± 1 |
| 2-methoxybutadiene | C/C=C(\CCCl)OC | 57 ± 2 | -23 ± 1 |
| ethanol | CCOC.Cl | 59 ± 1 | 3 ± 1 |
| hydrogen peroxide | COO.Cl | 60 ± 1 | 1 ± 1 |
| vinyl alcohol | C=COC.Cl | 60 ± 1 | 3 ± 1 |
| silane | C.[SiH3]Cl | 74 ± 1 | -40 ± 1 |